Computed reactions and their energies (gas phase, no zero-point energy; products apart; closed-shell steps only; ±0.8 kcal/mol)

Reactions of CO/C(CC(C)(C)C)=N/CC(N)=O

| product | reaction energy (kcal/mol) |
|---|---|
| CO/C(CC(C)(C)C)=N/CC(=N)O | 12.1 |

Reactions of CO/C(C)=N\CC1CCC1

| product | reaction energy (kcal/mol) |
|---|---|
| C=C=NCC1CCC1.CO | 33.8 |
| C=C(CC)C/N=C(/C)OC | -5.7 |
| C=CC(C)C/N=C(/C)OC | -4.4 |
| C/C=N/CC1CCC1.C=O | 19.5 |

Reactions of C/N=C(\Cc1ccccc1)OC

| product | reaction energy (kcal/mol) |
|---|---|
| C=N[C@@]1(OC)C[C@]12C=CC=CC2 | 51.9 |
| C=N[C@@]1(OC)C[C@@H]2C=CC=C[C@H]21 | 59.1 |

Reactions of COCC/C(=N\CC(C)C)OC

| product | reaction energy (kcal/mol) |
|---|---|
| C=N/C(=C\COC)OC.CCC | 35.9 |
| C=O.CC/C(=N\CC(C)C)OC | 7.6 |